Retro-[2+1] cycloaddition, calculated barrier (electronic energies, gas phase; machine-learned potential)

barrier in kcal/mol
- CC/C(C)=C(/C)C1(S)OC1=O → CC/C(C)=C(/C)C(=O)S.[C-]#[O+]: 26 ± 1
- NC[C@@]1(N)C(=O)[C@@H]1CCl → NC/C(N)=C/CCl.[C-]#[O+]: 32 ± 1
- O=C1CS1 → C=S.[C-]#[O+]: 30 ± 1
- CC(=O)CC1(F)CC1=O → C=C(F)CC(C)=O.[C-]#[O+]: 36 ± 2